[3+2] cycloaddition, calculated reaction energy (electronic energies, gas phase; relative to the pair in contact; ±0.7 kcal/mol)

(reaction energy; kcal/mol)
C#Cc1ccncc1.[N-]=[N+]=[N-] → c1cc(-c2cnn[n-]2)ccn1: -62.4
C#CC(N)=O.[N-]=[N+]=[N-] → N/C([O-])=C1/C=NN=N1: -59.5
C#CCC(C)=O.[N-]=[N+]=[N-] → CC(=O)Cc1cnn[n-]1: -55.9
C#Cc1ccncc1.[N-]=[N+]=[N-] → C#C[C@]12C=CN=C[C@H]1[N-]N=N2: 30.1
C#CC(N)=O.[N-]=[N+]=[N-] → C#CC1(N)N=N[N-]O1: 45.0